Easiest reactions found, calculated (gas phase, no zero-point energy; relative to separate molecules; machine-learned potential, ±0.04 eV)

CNC.O=C1C=C(C2CC2)C(=O)N1
- CN(C)C1(C2CC2)CC(=O)NC1=O: Ea = 1.44 eV, ΔE -0.73 eV